Easiest reactions found, calculated (gas phase, no zero-point energy; products apart; closed-shell steps only)

Reactions of NCC1=CN2COC2=C1Br
- NCC1=C(Br)C2(CO2)N=C1: barrier 26 ± 1 kcal/mol   ΔE -13 ± 1 kcal/mol  ([1,5] shift of a group)
- C=[N+]1C=C(CN)C(Br)=C1[O-]: barrier 44 ± 1 kcal/mol   ΔE -16 ± 1 kcal/mol  (ring opening)
- BrC1=C2OCN2CC12CN2: barrier 77 ± 1 kcal/mol   ΔE 21 ± 1 kcal/mol
- NCC1=C(Br)[C-]2OC=[N+]2C1: barrier 90 ± 1 kcal/mol   ΔE 32 ± 1 kcal/mol  (hydrogen shift)

---

Reactions of CCC(F)=C=C=CF
- C#C/C(F)=C(\F)CC: barrier 69 ± 1 kcal/mol   ΔE -9 ± 1 kcal/mol  ([1,3] shift of a group)
- CC=C=C=C=CF.F: barrier 73 ± 1 kcal/mol   ΔE 18 ± 1 kcal/mol  (loss of hydrogen fluoride)
- FCC#CC1(F)CC1: barrier 74 ± 1 kcal/mol   ΔE 0 ± 1 kcal/mol
- CCC#CC#CF.F: barrier 81 ± 1 kcal/mol   ΔE 25 ± 1 kcal/mol  (loss of hydrogen fluoride)

---

Reactions of N#CC1=C(S)SCCCS1
- N#CC1=C([S-])[SH+]CCCS1: barrier 35 ± 1 kcal/mol   ΔE 28 ± 1 kcal/mol  ([1,3] hydrogen shift)
- N=C=C1SCCCSC1=S: barrier 37 ± 1 kcal/mol   ΔE 17 ± 1 kcal/mol  ([1,5] hydrogen shift)
- C=CCSC(C#N)C(=S)S: barrier 53 ± 1 kcal/mol   ΔE 18 ± 1 kcal/mol
- N#C[C@]12SCCCS[C@H]1S2: barrier 55 ± 2 kcal/mol   ΔE 6 ± 1 kcal/mol
- C=CCSC(S)C(=S)C#N: barrier 58 ± 1 kcal/mol   ΔE 25 ± 1 kcal/mol
- N#CC1(C(=S)S)CCCS1: barrier 67 ± 2 kcal/mol   ΔE -3 ± 1 kcal/mol  ([1,3] shift of a group)
- C=CCS/C(S)=C(\S)C#N: barrier 76 ± 1 kcal/mol   ΔE 19 ± 1 kcal/mol

---

Reactions of CN(C)c1cccc(C[N+](=O)[O-])c1
- CN(C)c1cccc(CON=O)c1: barrier 61 ± 1 kcal/mol   ΔE 3 ± 1 kcal/mol  ([1,2] shift of a group)
- C=[N+]([O-])Oc1cccc(N(C)C)c1: barrier 91 ± 1 kcal/mol   ΔE 26 ± 1 kcal/mol  ([1,3] shift of a group)

---

Reactions of BCN(NC)C1NS1
- CNN1C=[NH+]S[BH2-]C1: barrier 11 ± 1 kcal/mol   ΔE -43 ± 1 kcal/mol  ([1,4] shift of a group)
- BCN(/C=[NH+]/[S-])NC: barrier 11 ± 1 kcal/mol   ΔE -3 ± 1 kcal/mol  (ring opening)

---

Reactions of C=CCSN/C=C\C
- C=CC=S.CCC=N: barrier 41 ± 1 kcal/mol   ΔE 9 ± 1 kcal/mol
- C/C=C\N=S.C=CC: barrier 45 ± 1 kcal/mol   ΔE 32 ± 2 kcal/mol  (loss of propene)
- C[C@H]1C=NSC[C@@H]1C: barrier 49 ± 1 kcal/mol   ΔE -25 ± 1 kcal/mol
- C/C=C\[N-][S+]1CC1C: barrier 54 ± 2 kcal/mol   ΔE 32 ± 1 kcal/mol
- C=CCS/N=C/CC: barrier 67 ± 1 kcal/mol   ΔE -3 ± 1 kcal/mol  ([1,3] hydrogen shift)